Easiest reactions found, calculated (gas phase, no zero-point energy; products apart; from a machine-learned potential, ±0.6 kcal/mol)

From C=C(OCC)C(O)NC
1. C=C(C=O)OCC.CN; energy change +10.9 kcal/mol   barrier 42.1 kcal/mol
2. C=C.CNC(O)C(C)=O; energy change +2.4 kcal/mol   barrier 44.2 kcal/mol
3. C=C(/C=N\C)OCC.O; energy change +10.4 kcal/mol   barrier 53.7 kcal/mol
4. C=C(/C=N/C)OCC.O; energy change +8.4 kcal/mol   barrier 53.9 kcal/mol